Loss of hydrogen chloride, calculated (electronic energies, gas phase; products apart; closed-shell steps only; machine-learned potential, ±2 kJ/mol)

barrier, reaction energy in kJ/mol
CC/C(CCl)=C(\C)S>>C=C(S)C(=C)CC.Cl  195  +75
C=CSC(C)(O)Cl>>C=CSC(C)=O.Cl  109  -8
C=CCC(Cl)CO>>C=CC/C=C\O.Cl  249  +68
NC(=O)C(Cl)CO>>Cl.NC(=O)/C=C/O  258  +59
OCC(Cl)CCl>>Cl.ClCC1CO1  266  +132